Isomers, calculated energies in kJ/mol (gas phase, electronic energies; best shapes found; machine-learned potential)

C[C@@]12C[C@]1(N)NS[C@H]2O  0
C[C@H](C=C=N)[C@H](O)SN  49 ± 3
C[C@@]1([C@H](O)SN)C=C1N  140 ± 3

C[C@@H]1OC(=O)[C@@]1(C)OCO  0
C=C(OCO)C(=O)OCC  22 ± 2
CCOC1=C(OCO)CO1  212 ± 2

C[C@@]1(NC=O)ON[C@@H]1N  0
C[C@@]1([C@@H]2NO2)ON[C@@H]1N  284 ± 3
C/C(=C1\NO1)C(N)NO  290 ± 3
C[C@](C=[NH2+])(O[NH-])[C@@H]1NO1  471 ± 9

C#CC(O)C(=C)OC  0
C=C(OC)C1OC1=C  6 ± 1
C#C[C@@H]1O[C@@]1(C)OC  20 ± 1